Computed reactant, transition state and product (gas phase, electronic energies; ±2 kJ/mol)

N#CC(N)CB(O)O → C=CC#N.NB(O)O

Start (Å)
C 0.42 -0.82 -0.49
N -0.91 -0.94 -1.09
C 1.05 -2.13 -0.21
N 1.51 -3.16 0.01
C 0.31 0.02 0.79
B -0.19 1.47 0.44
O 0.45 2.14 -0.55
O -1.20 2.12 1.10
H 1.05 -0.29 -1.20
H -0.85 -1.39 -1.99
H -1.49 -1.53 -0.51
H 1.30 0.08 1.26
H -0.34 -0.50 1.50
H 0.08 3.01 -0.70
H -1.62 1.58 1.77

Saddle point (Å), 189 kJ/mol above the start
C 0.87 -0.95 -0.14
N -0.67 -0.31 -1.13
C 0.37 -2.26 0.20
N -0.02 -3.31 0.50
C 1.00 0.04 0.85
B -0.56 0.82 -0.09
O -0.10 1.99 -0.70
O -1.63 0.76 0.80
H 1.54 -0.95 -0.99
H -0.51 -0.02 -2.08
H -1.51 -0.87 -1.06
H 1.82 0.74 0.74
H 0.69 -0.21 1.85
H -0.09 2.75 -0.12
H -1.63 1.43 1.48

Product (Å), -28 kJ/mol from the start
C 1.07 -0.72 1.55
N -1.20 -0.30 -1.86
C 0.24 -1.75 1.00
N -0.45 -2.55 0.53
C 2.10 -1.00 2.36
B -1.14 1.04 -1.47
O -1.39 2.01 -2.42
O -0.81 1.33 -0.15
H 0.81 0.28 1.26
H -1.42 -0.56 -2.80
H -1.13 -1.06 -1.21
H 2.70 -0.21 2.76
H 2.34 -2.02 2.64
H -1.22 2.91 -2.13
H -0.93 2.25 0.07

Bond lengths, start to saddle to product (Å; atoms in order): C1–N2 1.46, 1.95, 4.12; C5–B6 1.58, 1.98, 5.42; N2–B6 2.95, 1.54, 1.40